Isomers, calculated energies in kJ/mol (gas phase, electronic energies; best shapes found)

C[C@@H]1S[C@]1(C)C=N < CC1=CNSC1C < C/C=C(C)/C=[NH+]\[S-] < C/C=C(C)\C=[NH+]/[S-]
0, 9 ± 2, 67 ± 2, 76 ± 2

---

O[C@@H]1C[C@]2(Cl)CC[C@H]1S2 < C[C@]1(Cl)CC[C@H](C=O)S1 < O[C@@H]1C=C(Cl)CC[C@H]1S
0, 6 ± 3, 30 ± 3

---

CC(=S)C(C)=S < C=C(S)C(C)=S < CSC(C)=C=S < C=C1SC1(C)S < C[C@]12S[C@@]1(C)S2
0, 7 ± 2, 38 ± 2, 53 ± 2, 84 ± 2

---

FC(F)(F)Oc1cc(C(F)(F)F)no1 < O=C(OC(F)(F)F)C1N=C1C(F)(F)F < O=C=C/C(=N\OC(F)(F)F)C(F)(F)F
0, 9 ± 4, 56 ± 4